Calculated reaction path (gas phase, electronic energies; machine-learned potential, ±3 kJ/mol)

CN/C(=C\N)C(=O)NN → CNC(C=[NH2+])/C([O-])=N/N ([1,3] hydrogen shift)

19
reactant, positions in Å
C 0.41 2.22 0.54
N -0.52 1.54 -0.37
C -0.27 0.14 -0.45
C 0.09 -0.39 -1.64
N 0.20 0.34 -2.79
C -0.54 -0.69 0.74
O -1.26 -0.30 1.64
N 0.05 -1.94 0.78
N -0.07 -2.70 1.96
H 0.15 3.28 0.58
H 0.38 1.81 1.55
H 1.42 2.13 0.15
H -1.46 1.68 -0.03
H 0.25 -1.46 -1.74
H 0.74 -0.02 -3.54
H 0.16 1.34 -2.67
H 0.96 -2.01 0.36
H -0.91 -3.25 1.88
H -0.26 -2.04 2.71

19
transition state, 253 kJ/mol above the reactant
C 0.92 1.87 0.64
N -0.06 1.47 -0.37
C -0.21 0.04 -0.45
C -0.40 -0.45 -1.74
N -0.26 0.31 -2.81
C -0.79 -0.72 0.76
O -1.81 -0.41 1.37
N 0.19 -1.59 1.01
N 0.14 -2.31 2.22
H 0.91 2.96 0.73
H 0.73 1.43 1.62
H 1.91 1.57 0.31
H -0.97 1.84 -0.09
H -0.61 -1.50 -1.89
H -0.25 -0.07 -3.74
H -0.04 1.28 -2.64
H 0.77 -0.71 0.02
H 0.06 -3.30 2.00
H -0.72 -2.03 2.70

19
product, +131 kJ/mol relative to the reactant
C 1.48 2.27 0.13
N 0.30 1.43 0.01
C 0.57 0.02 0.11
C 0.26 -0.70 -1.14
N -0.47 -0.08 -2.03
C -0.58 -0.67 0.92
O -1.45 0.04 1.44
N -0.51 -1.98 0.74
N -1.56 -2.63 1.40
H 1.18 3.31 0.13
H 2.06 2.07 1.04
H 2.14 2.11 -0.73
H -0.39 1.63 0.73
H 0.62 -1.70 -1.34
H -0.85 -0.54 -2.83
H -0.71 0.88 -1.78
H 1.55 -0.23 0.51
H -1.76 -3.50 0.92
H -2.39 -2.04 1.44

Changing bonds at start, saddle and product (Å; atoms numbered as listed): N8–H17 1.00, 1.45, 2.72; C3–H17 2.61, 1.33, 1.09


CCC(S)N=C=NCCN → CCC=S.N#CNCCN

23
reactant, positions in Å
C -0.08 2.91 3.16
C -0.07 1.50 2.59
C -0.78 1.37 1.25
S 0.14 2.34 0.01
N -0.93 -0.03 0.92
C -0.58 -0.54 -0.14
N -0.37 -1.10 -1.20
C 0.89 -1.74 -1.57
C 0.60 -2.97 -2.43
N -0.13 -2.70 -3.65
H -1.09 3.29 3.22
H 0.35 2.92 4.16
H 0.50 3.59 2.54
H 0.95 1.13 2.48
H -0.58 0.81 3.27
H -1.78 1.80 1.33
H -0.74 2.18 -0.99
H 1.47 -1.02 -2.15
H 1.46 -2.01 -0.68
H 1.55 -3.44 -2.68
H 0.03 -3.68 -1.84
H 0.40 -2.09 -4.25
H -0.99 -2.20 -3.42

23
transition state, 143 kJ/mol above the reactant
C -0.03 2.67 3.16
C -0.14 1.26 2.59
C -0.87 1.28 1.27
S -0.07 2.01 -0.09
N -1.27 -0.44 1.02
C -0.78 -0.80 -0.01
N -0.27 -0.60 -1.17
C 0.97 -1.29 -1.58
C 0.63 -2.51 -2.43
N -0.12 -2.24 -3.64
H -1.02 3.12 3.27
H 0.43 2.65 4.14
H 0.56 3.31 2.51
H 0.85 0.84 2.44
H -0.68 0.62 3.27
H -1.91 1.57 1.36
H -0.18 0.59 -1.07
H 1.53 -0.56 -2.17
H 1.57 -1.57 -0.71
H 1.57 -3.00 -2.71
H 0.07 -3.21 -1.82
H 0.41 -1.65 -4.27
H -0.97 -1.73 -3.41

23
product, +33 kJ/mol relative to the reactant
C -0.17 2.59 3.58
C 0.51 1.70 2.54
C 0.06 2.03 1.16
S 1.02 2.42 -0.09
N -1.30 -0.85 0.74
C -0.85 -0.62 -0.31
N -0.36 -0.38 -1.53
C 0.73 -1.26 -1.97
C 0.23 -2.68 -2.19
N -0.79 -2.83 -3.22
H -1.25 2.50 3.52
H 0.14 2.30 4.58
H 0.10 3.63 3.43
H 1.60 1.77 2.60
H 0.23 0.66 2.71
H -1.02 2.00 1.02
H -0.17 0.61 -1.65
H 1.10 -0.85 -2.91
H 1.55 -1.26 -1.25
H 1.08 -3.31 -2.44
H -0.18 -3.06 -1.26
H -0.43 -2.53 -4.12
H -1.59 -2.25 -3.01

Bond lengths, start to saddle to product (Å; atoms in order): C3–N5 1.45, 1.78, 3.22; S4–H17 1.34, 1.72, 2.67; N7–H17 3.31, 1.20, 1.01


CC#CCNOC=N → CC#CC=N.NC=O

16
reactant, positions in Å
C 0.99 -1.75 2.80
C 0.36 -1.45 1.52
C -0.17 -1.19 0.47
C -0.77 -0.88 -0.83
N 0.00 0.04 -1.66
O 0.13 1.27 -0.94
C -0.37 2.29 -1.68
N -0.32 3.46 -1.20
H 0.93 -0.90 3.47
H 0.50 -2.60 3.28
H 2.04 -2.00 2.67
H -1.76 -0.45 -0.69
H -0.89 -1.79 -1.42
H 0.96 -0.29 -1.68
H -0.77 1.97 -2.64
H -0.73 4.11 -1.87

16
transition state, 139 kJ/mol above the reactant
C 0.62 -1.45 3.02
C 0.21 -1.15 1.65
C -0.13 -0.90 0.52
C -0.53 -0.57 -0.83
N 0.45 -0.53 -1.82
O 1.04 1.22 -2.00
C -0.01 1.95 -2.11
N -0.83 2.06 -1.10
H 0.50 -0.58 3.66
H 0.02 -2.27 3.43
H 1.67 -1.75 3.05
H -0.90 0.60 -0.79
H -1.42 -1.07 -1.19
H 1.37 -0.68 -1.41
H -0.22 2.41 -3.08
H -1.69 2.54 -1.38

16
product, -187 kJ/mol relative to the reactant
C 0.19 -0.73 2.58
C -0.17 -1.12 1.22
C -0.44 -1.45 0.09
C -0.74 -1.85 -1.26
N -0.15 -1.42 -2.31
O 1.54 1.10 -1.69
C 0.77 2.00 -1.40
N -0.27 1.87 -0.55
H -0.07 0.32 2.76
H -0.34 -1.34 3.31
H 1.26 -0.84 2.73
H -0.47 0.97 -0.15
H -1.54 -2.58 -1.38
H 0.57 -0.74 -2.07
H 0.88 3.01 -1.81
H -0.91 2.63 -0.43

Bond lengths, start to saddle to product (Å; atoms in order): C4–H12 1.09, 1.22, 3.04; N5–O6 1.44, 1.86, 3.11; N8–H12 4.19, 1.50, 1.01